CC(=O)OP(=O)(O)O with 25 partners: lowest computed barriers found (electronic energies, gas phase; relative to separate molecules; products apart, ions in contact; ±0.8 kcal/mol)

| partner | products | barrier (kcal/mol) | reaction energy (kcal/mol) |
|---|---|---|---|
| formaldehyde oxide | CC1(O)OOCOP(=O)(O)O1 | -7.8 | -47.9 |
| hydrogen bromide | CC(=O)O[P+](O)(O)O.[Br-] | -0.6 | -2.0 |
| formic acid | CC(=O)OP(=O)(O)OC(O)O | 7.6 | -1.2 |
| ammonia | CC(N)=O.O=P(O)(O)O | 8.8 | -4.2 |
| hydrogen fluoride | CC(=O)OP(O)(O)(O)F | 10.0 | -7.9 |
| formonitrile oxide | CC(=O)OP(=O)(O)O/C=N\O | 10.4 | -21.4 |
| phosphaethene | CPOP(=O)(O)OC(C)=O | 10.8 | -34.9 |
| performic acid | CC(=O)OP(=O)(O)OC(O)OO | 12.3 | -0.8 |
| diazomethane | CC1(OP(=O)(O)O)CN=NO1 | 13.5 | 0.9 |
| methyl hydroperoxide | COOP(O)(O)(O)OC(C)=O | 14.7 | 4.5 |
| hydrogen cyanide | CC(=O)OP(=O)(O)OC=N | 15.9 | -4.0 |
| methylmagnesium chloride | CC(=O)O[P+](O)(O)[O][Mg-]([CH3])[Cl] | 19.9 | -25.4 |
| hydrazine | CC(O)(NN)OP(=O)(O)O | 22.9 | -11.5 |
| methyl vinyl ether | COC(C)OP(=O)(O)OC(C)=O | 24.4 | -20.1 |
| hydroxylamine | CC(=O)OP(O)(O)(O)ON | 24.8 | -5.4 |
| ethanol | CCOP(O)(O)(O)OC(C)=O | 26.3 | 9.4 |
| ozone | CC1(OP(=O)(O)O)OOOO1 | 27.9 | 17.2 |
| isoprene | C=CC(C)(C)OP(=O)(O)OC(C)=O | 28.3 | -12.5 |
| furan | CC(=O)OP(=O)(O)OC1CC=CO1 | 32.4 | -0.8 |
| methanol | COC(C)(O)OP(=O)(O)O | 32.7 | -5.4 |
| methanethiol | CSC(C)(O)OP(=O)(O)O | 37.7 | -3.9 |
| 1,3-butadiene | CC1(OP(=O)(O)O)CC=CCO1 | 39.2 | -12.5 |
| hydrogen sulfide | CC(O)(S)OP(=O)(O)O | 41.5 | 2.3 |
| 2-methoxybutadiene | C=C(CCOC(=C)OP(=O)(O)O)OC | 52.1 | 9.9 |
| trimethylamine | CC=O.CN(C)COP(=O)(O)O | 53.0 | 14.5 |